Isomers by computed energy, kcal/mol (electronic energies, gas phase; best shapes found; ±0.5 kcal/mol)

| isomer | energy |
|---|---|
| C=NSC(C)=O | 0.0 |
| CC1=[N+]([S-])CO1 | 27.5 |
| CC12OCN1S2 | 33.2 |

---

| isomer | energy |
|---|---|
| CO[C@H]1SC=C[C@H]1O | 0.0 |
| C=CSC(C=O)OC | 15.4 |
| CO/C=C(\O)CC=S | 15.5 |